Lowest calculated barriers found (gas phase, no zero-point energy; closed-shell steps only; from a machine-learned potential, ±0.6 kcal/mol)

From C[C@H]1CN1[C@@H](N)CCBr
1. C=CCNC(N)CCBr; ΔE = -2.7 kcal/mol; barrier 69.9 kcal/mol